Computed reactions, easiest found (gas phase, no zero-point energy; reactants and products apart)

reaction, reaction energy, barrier (kJ/mol)
O=C1C[C@H]2S[C@H]2C1=O>>O=C1C=C(S)CC1=O  -17 ± 2  217 ± 9
O=C1C[C@H]2S[C@H]2C1=O>>O=C1C=CC(S)C1=O  12 ± 2  243 ± 3
O=C1C[C@H]2S[C@H]2C1=O>>O=C1CC=C(S)C1=O  -13 ± 2  257 ± 9
O=C1C[C@H]2S[C@H]2C1=O>>O=C1C(O)=C[C@H]2S[C@@H]12  4 ± 2  319 ± 2
O=C1C[C@H]2S[C@H]2C1=O>>O=C1CC2[C-]3[S+]2C13O  206 ± 3  329 ± 2
N/C=N\C(N)(F)F>>F.N=C/N=C(/N)F  71 ± 2  73 ± 2
N/C=N\C(N)(F)F>>N/C(F)=N/C(N)F  17 ± 2  182 ± 2
ClC1C=C1.O=C(Br)C#CO>>O=C=C(C(=O)Br)[C@H]1C[C@@H]1Cl  -356 ± 3  32 ± 3